[1,3] hydrogen shift, calculated (electronic energies, gas phase; closed-shell steps only; ±0.02 eV)

barrier, reaction energy in eV
- CCCC(=O)C(=N)S → CCCC(=O)C(N)=S: 1.39, -0.49
- C=C1CCC(=C=CC)C1(N)S → C=C1CCC(=C=CC)C1([NH3+])[S-]: 1.39, 0.88
- CNC(=C=C(O)Cl)NC(C)C → CNC(/C=C(/O)Cl)=N\C(C)C: 1.54, -0.66
- NC(N)C(=S)NS → NC(N)/C(S)=N\S: 1.66, 0.50
- C=C(C)C(=O)CC(=O)NC → C=C(C)C(=O)C/C(O)=N\C: 2.16, 0.71
- CS(=O)C1=NOCC1 → [CH2-][S+](O)C1=NOCC1: 2.26, 1.24
- CC(=O)NS(C)=O → [CH2-][S+](O)NC(C)=O: 2.28, 1.30
- C/C(S)=C(\O)S → CC(S)C(=O)S: 2.28, -0.69
- CC(C)[Si](C)(O)SCF → CC(C)[Si](C)([O-])[SH+]CF: 2.32, 1.98
- CC(=S)C1CC1=O → C=C(S)C1CC1=O: 2.58, 0.30
- COC#CPC → COC=C=PC: 2.65, -0.43
- C/N=C(/COC)SN → CN/C(=C/OC)SN: 2.76, 0.27
- CC(=S)C(C)(O)S → C=C(S)C(C)(O)S: 2.79, 0.28
- CSCC(C)/C=C(\C)N → CSCC(C)CC(C)=N: 2.80, -0.15
- CCO/C(=C\O)NC(C)N → CCO/C(CO)=N\C(C)N: 2.88, -0.33
- CC/C=C(\F)C(C)/C=N/SC → CC/C=C(F)/C(C)=C\NSC: 2.96, 0.01
- C#CC(C)=C=C(C)C(C)C → C#CC(=C)/C=C(/C)C(C)C: 3.01, -0.41
- CCC(Cl)C(=O)CCCCl → CCC(Cl)/C(O)=C\CCCl: 3.12, 0.48
- CCCC(=O)C(=N)S → CC/C=C(/O)C(=N)S: 3.20, 0.65
- C=C=CC(F)C(=O)OC → C=C=C/C(F)=C(\O)OC: 3.22, 1.08
- C=C(N)C(=O)OC(C)(C)N → [CH-]=C([NH3+])C(=O)OC(C)(C)N: 3.23, 2.86
- CCC(Cl)C(=O)CCCCl → CCC(Cl)/C(O)=C/CCCl: 3.25, 0.39
- CC1=NOCC1 → C=C1CCON1: 3.33, 0.79
- C=C(C)/C(CF)=N/C → C=C(C)/C(=C\F)NC: 3.66, 0.13
- C[C@H]([SiH3])C(=N)[C@H](Cl)Br → C/C([SiH3])=C(/N)C(Cl)Br: 3.67, 0.07